Computed reactions, easiest found (electronic energies, gas phase; products apart; closed-shell steps only; machine-learned potential)

From C/C=C(\C)[C@](O)(S)[C@@H]1C=N1
* C/C=C(\C)C(=S)C1C=N1.O, activation energy 163 ± 3 kJ/mol   energy change 23 ± 3 kJ/mol
* C=C1[C@@H](C)N2C[C@H]2[C@@]1(O)S, activation energy 167 ± 3 kJ/mol   energy change -88 ± 3 kJ/mol
* C/C=C(\C)C(=O)C1C=N1.S, activation energy 171 ± 3 kJ/mol   energy change 20 ± 3 kJ/mol
* CC[C@]1(C)S[C@]1(O)[C@@H]1C=N1, activation energy 220 ± 3 kJ/mol   energy change -22 ± 3 kJ/mol
* C=C/C(C)=C(/O)C1C=N1.S, activation energy 226 ± 3 kJ/mol   energy change 61 ± 3 kJ/mol
* C/C=C(\C)C(=O)S.C1=NC1, activation energy 244 ± 3 kJ/mol   energy change 21 ± 3 kJ/mol
* CC[C@@]1(C)O[C@@]1(S)[C@@H]1C=N1, activation energy 283 ± 3 kJ/mol   energy change 34 ± 3 kJ/mol
From CC[C@](F)(Br)[C@H](C)S
* Br.C/C=C(\F)C(C)S, activation energy 210 ± 2 kJ/mol   energy change 88 ± 3 kJ/mol
* Br.CC/C(F)=C(\C)S, activation energy 211 ± 2 kJ/mol   energy change 83 ± 3 kJ/mol
* C/C=C(\Br)C(C)S.F, activation energy 263 ± 2 kJ/mol   energy change 62 ± 2 kJ/mol
* CC/C(Br)=C(/C)S.F, activation energy 272 ± 2 kJ/mol   energy change 56 ± 2 kJ/mol
* C=CC(F)(Br)CC.S, activation energy 320 ± 9 kJ/mol   energy change 97 ± 2 kJ/mol
From CCN1CCN(C)CC1=O
* C=C.CN1CCN=C(O)C1, activation energy 263 ± 3 kJ/mol   energy change 141 ± 3 kJ/mol
* CC[NH+]1CCN(C)C=C1[O-], activation energy 356 ± 3 kJ/mol   energy change 184 ± 3 kJ/mol
* CC[NH+]1C[CH-]N(C)CC1=O, activation energy 370 ± 3 kJ/mol   energy change 364 ± 3 kJ/mol
* C/C=N/CCN(C)C[C]O, activation energy 485 ± 3 kJ/mol   energy change 337 ± 3 kJ/mol